[R]c1ccco1 with methanethiol (addition): computed barriers for 13 substituents R (gas phase, no zero-point energy; relative to separate molecules; closed-shell steps only; lowest routes found; from a machine-learned potential, ±0.03 eV)

R = carboxymethyl: CS.O=C(O)Cc1ccco1 → CSC1CC=C(CC(=O)O)O1

barrier, eV
CS.c1coc(C2CCC2)c1 → CSC1CC=C(C2CCC2)O1: 2.11
CS.c1coc(C2CC2)c1 → CSC1CC=C(C2CC2)O1: 2.12
CS.c1coc(C2CO2)c1 → CS[C@@H]1CC=C([C@H]2CO2)O1: 2.16
CS.OCc1ccco1 → CSC1CC=C(CO)O1: 2.17
CS.c1ccoc1 → CSC1CC=CO1: 2.17
CS.FC(F)c1ccco1 → CSC1CC=C(C(F)F)O1: 2.19
Brc1ccco1.CS → CSC1CC=C(Br)O1: 2.20
CP(C)c1ccco1.CS → CSC1CC=C(P(C)C)O1: 2.24
CS.O=C(O)c1ccco1 → CSC1CC=C(C(=O)O)O1: 2.25
CS.O=C(O)Cc1ccco1 → CSC1CC=C(CC(=O)O)O1: 2.30
CS.Nc1ccco1 → CSC1CC=C(N)O1: 2.30
CS.[SiH3]c1ccco1 → CSC1CC=C([SiH3])O1: 2.32
CS.OB(O)c1ccco1 → CSC1CC=C(B(O)O)O1: 2.41